Calculated reactions, lowest barriers found (gas phase, electronic energies)

reaction, barrier, reaction energy (kJ/mol)
C=C=C1SCCCN1O >> C=CC1=[N+]([O-])CCCS1  76 ± 3  -88 ± 3
C=C=C1SCCCN1O >> CC#CSCC/C=N/O  290 ± 3  0 ± 3
C=C=C1SCCCN1O >> C=C=C(S)N(O)CC=C  335 ± 9  92 ± 3